Calculated reactions, lowest barriers found (gas phase, no zero-point energy; products apart; from a machine-learned potential)

S=C1C2OCCN12
  C1COC2SC2=N1   barrier 56 ± 2 kJ/mol, ΔE = -2 ± 2 kJ/mol  ([1,3] shift of a group)
  S=CC1N=CCO1   barrier 191 ± 2 kJ/mol, ΔE = -76 ± 2 kJ/mol
  S=C1C=NCCO1   barrier 193 ± 2 kJ/mol, ΔE = -126 ± 2 kJ/mol
  S=CC1=NCCO1   barrier 247 ± 9 kJ/mol, ΔE = -107 ± 2 kJ/mol
  C=COC1N=C1S   barrier 249 ± 2 kJ/mol, ΔE = +50 ± 2 kJ/mol

C=C(NS)C(=O)O
  C/C([NH+]=S)=C(/[O-])O   barrier 117 ± 2 kJ/mol, ΔE = -20 ± 2 kJ/mol  ([1,4] hydrogen shift)
  C/C(=N\S)C(=O)O   barrier 173 ± 2 kJ/mol, ΔE = -28 ± 2 kJ/mol
  C=C1NSC1(O)O   barrier 203 ± 2 kJ/mol, ΔE = +131 ± 2 kJ/mol
  C=C1NSC1=O.O   barrier 244 ± 2 kJ/mol, ΔE = +116 ± 2 kJ/mol  (loss of water)
  OC1(O)C/C1=N\S   barrier 264 ± 2 kJ/mol, ΔE = +204 ± 2 kJ/mol
  C/C(=N/S)C(=O)O   barrier 276 ± 2 kJ/mol, ΔE = -13 ± 2 kJ/mol  ([1,3] hydrogen shift)